Isomers by computed energy, kcal/mol (gas phase, no zero-point energy; best shapes found; machine-learned potential)

| isomer | energy |
|---|---|
| C=Cc1ccncc1 | 0.0 |
| C=C=C1C=CNC=C1 | 34.8 ± 0.6 |
| C1=CC2=CCC2C=N1 | 45.1 ± 0.6 |

---

| isomer | energy |
|---|---|
| COC(=O)CC(CN)B(O)O | 0.0 |
| CO[C@]1(O)C[C@H](CN)B(O)O1 | 12.4 ± 0.8 |
| CO[C@]1(O)C[C@@H](CN)B(O)O1 | 13.6 ± 0.8 |
| CO[C@]1(O)C[C@@H](B(O)O)CN1 | 18.1 ± 0.8 |

---

| isomer | energy |
|---|---|
| C=C(C)C(=O)CC(C)C | 0.0 |
| C=C(CC(C)C)C(C)=O | 0.6 ± 0.4 |
| CC(C)CC1(C)CC1=O | 25.1 ± 0.4 |
| C=C1OC1(C)CC(C)C | 30.2 ± 0.4 |
| C#CC(C)(O)CC(C)C | 31.3 ± 0.4 |

---

| isomer | energy |
|---|---|
| C[C@H]1CCC[C@H](CN)C1 | 0.0 |
| CCC1CNC(C)(C)C1 | 5.2 ± 0.6 |
| C=C(C)CC(CC)CN | 19.4 ± 0.6 |

---

| isomer | energy |
|---|---|
| CC(CC(=O)Br)OCN | 0.0 |
| C[C@H]1C[C@@](Br)(ON)CO1 | 40.0 ± 0.6 |
| C[C@@H]1OC[C@@H](ON)[C@H]1Br | 44.1 ± 0.6 |

---

| isomer | energy |
|---|---|
| CC(=O)N[SiH2]Cl | 0.0 |
| CC(=N)O[SiH2]Cl | 4.0 ± 0.4 |
| C/C(O)=N\[SiH2]Cl | 11.5 ± 0.4 |

---

| isomer | energy |
|---|---|
| C[C@H]1COC[C@@H]1CN | 0.0 |
| C/C=C\C(CN)CO | 9.2 ± 0.6 |
| C=CC(CN)COC | 20.0 ± 0.6 |
| COC[C@H]1CN[C@@H]1C | 25.5 ± 0.6 |

---

| isomer | energy |
|---|---|
| C=CC(C=N)ON=O | 0.0 |
| C=C/C=C/N[N+](=O)[O-] | 7.0 ± 0.6 |
| C=C/C=C/N=[N+](\[O-])O | 11.9 ± 0.6 |

---

| isomer | energy |
|---|---|
| NCC(O)COc1ccccc1 | 0.0 |
| N[C@H]1[C@H]2C=CC=C[C@@H]2OC[C@H]1O | 14.4 ± 0.8 |
| NCC(O)COC1=C=CC=CC1 | 70.2 ± 0.9 |

---

| isomer | energy |
|---|---|
| CC1=CC(=O)C1(C)N | 0.0 |
| C/C(N)=C(\C)C=C=O | 0.2 ± 0.6 |
| CC(=N)C1(C)CC1=O | 17.0 ± 0.6 |
| CC(=N)C1(C)C=C1O | 38.4 ± 0.6 |
| C=C(N)C1(C)C=C1O | 42.5 ± 0.6 |